Loss of ammonia, calculated (gas phase, electronic energies; products apart; closed-shell steps only; ±0.02 eV)

reaction energy in eV
- CCC(N)(O)N(C)CNO → CCC(=O)N(C)CNO.N: -0.25
- NCC(N)(O)F → N.NCC(=O)F: 0.30
- CC(C)(O)C(N)(O)S → CC(C)(O)C(=O)S.N: 0.13
- C=C1CC(N)(O)C1(C)C → C=C1CC(=O)C1(C)C.N: 0.33
- CC(N)NCO → C/C=N\CO.N: 0.64
- CC1(N)CCOC1(N)N → CC1(N)CCOC1=N.N: 0.37
- CC(N)NCO → C/C=N/CO.N: 0.52
- CCOPN(C)N → CCO/P=N\C.N: -0.78
- C[C@@]1(Br)CC[C@@H](N)O1 → CC1(Br)CC=CO1.N: 0.97
- C[C@@H]1[C@H](N)CO[C@@]1(C)N → C=C1OC[C@@H](N)[C@H]1C.N: 0.77